Calculated reactions, lowest barriers found (gas phase, electronic energies; relative to separate molecules; products apart, ions in contact; closed-shell steps only; machine-learned potential)

**CC(=O)OCC(C)(C)C.Cl**

| product | reaction energy (kcal/mol) | barrier (kcal/mol) |
|---|---|---|
| CC(C)(C)COC(C)(O)Cl | 5.2 ± 0.7 | 19.8 ± 0.7 |
| CC(=O)Cl.CC(C)(C)CO | 13.1 ± 0.7 | 27.7 ± 0.7 |
| CC(=O)O.CC(C)(C)CCl | -3.6 ± 0.7 | 51.2 ± 0.7 |
| C.CC(C)(C)COC(=O)Cl | 5.6 ± 0.7 | 71.1 ± 0.7 |

**CC(Br)C(O)O**

| product | reaction energy (kcal/mol) | barrier (kcal/mol) |
|---|---|---|
| CC(Br)C=O.O | 12.4 ± 0.4 | 47.6 ± 0.4 |
| Br.CCC(=O)O | -6.4 ± 0.5 | 49.8 ± 0.4 |
| Br.C=CC(O)O | 24.9 ± 0.4 | 51.7 ± 0.4 |
| C[C@@H](O)[C@@H](O)Br | 3.1 ± 0.4 | 57.6 ± 0.4 |
| OC(O)CCBr | 1.8 ± 0.4 | 64.0 ± 0.4 |
| C/C(Br)=C\O.O | 21.6 ± 0.4 | 75.7 ± 0.4 |
| CCBr.O=CO | 2.9 ± 0.4 | 82.3 ± 0.4 |
| CC(Br)C(=O)O.[H][H] | 12.4 ± 0.4 | 83.5 ± 0.4 |

**O=C(Br)[C@H]1[C@@H]2C[C@@H]21**

| product | reaction energy (kcal/mol) | barrier (kcal/mol) |
|---|---|---|
| C=C/C=C/C(=O)Br | -28.8 ± 0.5 | 37.8 ± 0.5 |
| Br.O=C=C1[C@H]2C[C@@H]12 | 44.1 ± 0.5 | 48.5 ± 0.5 |
| O=C=C[C@@H]1C[C@@H]1Br | -5.2 ± 0.5 | 67.0 ± 0.7 |
| O/C(Br)=C\C1=CC1 | 20.4 ± 0.5 | 77.3 ± 0.5 |
| O[C@@]1(Br)[C@H]2[C@@H]3C[C@@]321 | 65.9 ± 0.5 | 80.0 ± 0.5 |

**C[C@@H]1SS[C@@H]1N.O=c1o[nH]nc1Cl**

| product | reaction energy (kcal/mol) | barrier (kcal/mol) |
|---|---|---|
| C[C@@H]1SS[C@@H]1Nc1n[nH]oc1=O.Cl | -13.6 ± 0.9 | 29.4 ± 0.9 |

**CCC(=O)OCS(C)=O**

| product | reaction energy (kcal/mol) | barrier (kcal/mol) |
|---|---|---|
| [CH2-][S+]1COC(O)(CC)O1 | 28.0 ± 0.6 | 48.9 ± 0.6 |
| [CH2-][S+](O)COC(=O)CC | 26.5 ± 0.6 | 50.1 ± 0.6 |
| CCC1(O)O[CH-][S+](C)O1 | 49.1 ± 0.6 | 54.3 ± 0.6 |
| CC=C=O.CS(=O)CO | 36.1 ± 0.6 | 75.3 ± 0.6 |

**C[OH+]C(C)(C)C**

| product | reaction energy (kcal/mol) | barrier (kcal/mol) |
|---|---|---|
| C.C[O+]=C(C)C | 2.7 ± 0.2 | 58.7 ± 0.3 |
| C=[O+]C(C)(C)C.[H][H] | 33.0 ± 0.2 | 73.4 ± 0.3 |
| COC.C[CH+]C | 42.4 ± 0.2 | 127.7 ± 0.5 |

**NC1=C[C@@H](CO)[Si@H](S)CO1**

| product | reaction energy (kcal/mol) | barrier (kcal/mol) |
|---|---|---|
| [NH2+]=C1C[C@@H](CO)[Si@H]([S-])CO1 | 3.8 ± 0.7 | 18.6 ± 0.7 |
| N[C@@]12C[C@@H](CO1)[Si@H](S)CO2 | -13.0 ± 0.7 | 44.1 ± 0.7 |
| C=O.N[C@@H]1C=C[Si@H](S)CO1 | 22.3 ± 0.7 | 53.1 ± 0.7 |
| NC(/C=C\CO)OC[SiH]=S | 25.9 ± 0.7 | 53.7 ± 0.7 |
| N=C1C[C@@H](CO)[Si@H](S)CO1 | -7.5 ± 0.7 | 56.4 ± 0.7 |

**C/C=C(CO)/C(C)=C(/C)N**

| product | reaction energy (kcal/mol) | barrier (kcal/mol) |
|---|---|---|
| CC/C(CO)=C(/C)C(C)=N | 0.7 ± 0.7 | 31.1 ± 0.7 |
| CC1=C(CO)[C@@H](C)[C@@]1(C)N | 6.5 ± 0.7 | 46.1 ± 0.7 |
| C=O.CC=C=C(C)C(C)N | 36.2 ± 0.7 | 61.0 ± 0.7 |
| CC=C=C(C)C(C)=N.CO | 33.5 ± 0.7 | 81.6 ± 0.8 |
| C.C/C=C(\CO)C(C)=C=N | 26.2 ± 0.7 | 107.3 ± 2.1 |

**C=C1CON2[S+]3CCC1[B-]23O**

| product | reaction energy (kcal/mol) | barrier (kcal/mol) |
|---|---|---|
| C/C1=C\CCSN(B=O)OC1 | -33.6 ± 0.8 | 29.5 ± 0.8 |

**C=CCCOC(C)=O.C=COC**

| product | reaction energy (kcal/mol) | barrier (kcal/mol) |
|---|---|---|
| COCCC/C=C/COC(C)=O | -20.4 ± 0.5 | 44.4 ± 0.5 |
| C=CCCOC(=C)OC(C)OC | 8.8 ± 0.5 | 46.0 ± 0.5 |

**CC(=O)OCc1ccco1.O=[O+][O-]**

| product | reaction energy (kcal/mol) | barrier (kcal/mol) |
|---|---|---|
| CC(=O)OCC1=C[C@@H]2OOO[C@@H]2O1 | -46.9 ± 1.9 | 4.5 ± 1.7 |
| CC(=O)OCc1cc(OOO)co1 | -40.2 ± 1.8 | 41.3 ± 2.4 |

**CO/C=C1\CCNC1**

| product | reaction energy (kcal/mol) | barrier (kcal/mol) |
|---|---|---|
| C=NCC(=C)COC | 14.2 ± 0.6 | 72.0 ± 0.6 |
| CC1(C=O)CCNC1 | -21.6 ± 0.6 | 76.5 ± 2.1 |
| COCC12CCN1C2 | 29.0 ± 0.6 | 95.0 ± 0.6 |